Computed barriers and reaction energies (gas phase, electronic energies; reactants and products apart; machine-learned potential)

NC(OCl)[CH:2]=[CH2:1].NC1=[C:3]=NN=C1 → NC1=CN=N[C@:3]12[CH2:1][C@@H:2]2[C@H](N)OCl ([2+1] cycloaddition): formed C1-C3, C2-C3; activation energy -14 ± 9 kJ/mol, energy change -348 ± 9 kJ/mol

CCSPCC(C)/[N:1]=C/[SH:2] → CCSPCC(C)[NH:1]C=[S:2] ([1,3] hydrogen shift): broken S2-H3; formed N1-H3; activation energy 119 ± 3 kJ/mol, energy change -42 ± 3 kJ/mol

CCSPC[CH:1]([CH3:2])/[N:3]=C/S → CCSPC[CH:1]=[CH2:2].SC=[NH:3] (fragmentation): broken C1-N3, C2-H4; formed N3-H4; activation energy 291 ± 3 kJ/mol, energy change +93 ± 3 kJ/mol